Calculated barriers (electronic energies, gas phase; closed-shell steps only)

reactant: C=C1CCO[NH:1][CH:2]1[NH2:3]
product: C=C1CCO[N:1]=[CH:2]1.[NH3:3]
bonds: broken N1–H4, C2–N3; formed N3–H4
barrier: 233 ± 2 kJ/mol

reactant: C=C1C[CH2:1][O:2][NH:3]C1N
product: C=C(C[CH:1]=[O:2])C(N)[NH2:3]
bonds: broken C1–H4, O2–N3; formed N3–H4
barrier: 246 ± 9 kJ/mol

reactant: NC1[C:2](=[CH2:1])CCO[NH:3]1
product: N[C@@H]1[C@:2]2([CH3:1])CCO[N:3]12
bonds: broken N3–H4; formed C1–H4, C2–N3
barrier: 325 ± 2 kJ/mol

reactant: C=C1C(N)N[O:3][CH2:2][CH2:1]1
product: C=C(C(N)N[OH:3])[CH:1]=[CH2:2]
bonds: broken C1–H4, C2–O3; formed O3–H4
barrier: 329 ± 2 kJ/mol